Loss of methane: 12 computed examples (gas phase, electronic energies; products apart; closed-shell steps only)

(barrier, reaction energy; kJ/mol)
CC(C)/C(ON)=C(\O)S>>C.C/C=C(\ON)C(=O)S  248 ± 3  -6 ± 3
COC(F)(S)N(C)C[SiH2]Cl>>C.CN1C[Si@@H](Cl)O[C@]1(F)S  274 ± 3  -149 ± 3
CC/C(CN)=N/C(C)O>>C.CCC(=C/N)/N=C\O  311 ± 3  21 ± 3
CC(N)(S)CCCN>>C.NCCCC(N)=S  315 ± 2  6 ± 2
CC1C=C(O)C[SiH2]C1>>C.OC1=C[SiH2]CC=C1  320 ± 2  62 ± 2
C/C=C(\N)C(C)(O)S>>C.C/C=C(\N)C(O)=S  335 ± 2  9 ± 2
CC1=C(C)C(C)(C)C(O)N1>>C.CC1=NC(O)C(C)=C1C  337 ± 3  52 ± 3
CCCN(CO)C(C)C>>C.C=CN(CO)CCC  377 ± 9  64 ± 3
COCC(C)C(C)(C)CF>>C.CC(C=O)C(C)(C)CF  379 ± 9  -9 ± 3
BN(C)CC(C)(C)OC>>BN(C)CC(=C)OC.C  380 ± 9  77 ± 3
CCC#C[C@@H](SCC)[C@H](C)O>>C.CCC#CC(C=O)SCC  391 ± 3  62 ± 3
C=C(CN(C)N)C(C)O>>C.C=C(C=O)CN(C)N  395 ± 3  50 ± 3